Loss of hydrogen bromide, calculated (electronic energies, gas phase; products apart; machine-learned potential)

(barrier, reaction energy; eV)
- CSC(Br)CCOC(C)=O → Br.CS/C=C/COC(C)=O: 1.82 ± 0.03, 0.92 ± 0.03
- N#CCCCC(Br)OC(F)(F)F → Br.N#CCC/C=C\OC(F)(F)F: 2.28 ± 0.04, 0.84 ± 0.04
- SC(Br)CCCl → Br.S/C=C\CCl: 2.07 ± 0.02, 0.84 ± 0.02
- CCC(Br)c1ccc(OC)cc1 → Br.C/C=C/c1ccc(OC)cc1: 1.88 ± 0.04, 0.81 ± 0.04
- C#CC(Br)CCCO → Br.C#C/C=C/CCO: 2.32 ± 0.02, 0.71 ± 0.03
- CCC(Br)CCO → Br.C/C=C/CCO: 2.22 ± 0.02, 0.89 ± 0.02